Retro-[4+2] cycloaddition: 6 computed examples (gas phase, electronic energies; products apart; closed-shell steps only)

barrier, reaction energy in kJ/mol
NCN1CC=C=CN1>>C#CC=N.C=NCN  135 ± 2  -29 ± 2
CC1C=CN(N)CO1>>C/C=C\C=N\N.C=O  178 ± 2  86 ± 2
CC1C=NOCN1C>>C/C=C/N=O.C=NC  214 ± 2  163 ± 3
OC1=NCCCC1(F)Cl>>C=C.C=N/C(O)=C(/F)Cl  333 ± 3  257 ± 3
C[C@@]12C=C[C@@H](CC1)C2>>C=C.CC1=CC=CC1  197 ± 1  120 ± 1
CC1=N[C@@]2(C=O)N[C@@H]1CS2>>C=S.Cc1c[nH]c(C=O)n1  66 ± 3  25 ± 3